Calculated reactions, lowest barriers found (electronic energies, gas phase; reactants and products apart; closed-shell steps only; from a machine-learned potential)

# N=C(Cl)C1CCC12C=C2

| product | barrier (kcal/mol) | reaction energy (kcal/mol) | kind |
|---|---|---|---|
| Cl.N#CC1CCC12C=C2 | 34.3 ± 0.6 | 3.7 ± 0.6 | loss of hydrogen chloride |
| ClC1=CCCC2=CC2N1 | 36.4 ± 0.7 | -11.2 ± 0.6 | [3,3] sigmatropic shift |
| N=C(Cl)[C@H]1CCC2=C[C@H]21 | 54.4 ± 0.7 | -6.0 ± 0.6 | [1,3] shift of a group |
| N=C1C(Cl)CCC12C=C2 | 67.1 ± 0.6 | -17.5 ± 0.6 |  |
| C=C[C@]12C[C@H]1[C@H]2C(=N)Cl | 80.7 ± 2.1 | -11.9 ± 0.6 |  |

---

# NC1(N)CC(=O)S1

| product | barrier (kcal/mol) | reaction energy (kcal/mol) | kind |
|---|---|---|---|
| NC(=O)CC(N)=S | 42.8 ± 0.5 | -21.8 ± 0.5 |  |

---

# CCCC(CS)C(C)=O

| product | barrier (kcal/mol) | reaction energy (kcal/mol) | kind |
|---|---|---|---|
| CCC/C(CS)=C(/C)O | 71.8 ± 0.6 | 9.7 ± 0.6 | [1,3] hydrogen shift |
| CC/C=C\CS.CC=O | 76.5 ± 0.6 | 29.1 ± 0.6 | loss of acetaldehyde |
| C.CCCC1CSC1=O | 78.3 ± 0.7 | 6.1 ± 0.6 | loss of methane |
| C=S.CCCCC(C)=O | 80.7 ± 0.6 | 26.3 ± 0.6 |  |
| CCCCCSC(C)=O | 83.8 ± 0.6 | -7.9 ± 0.6 |  |

---

# CO[C@H]1C[C@H](O)[C@H]1Cl

| product | barrier (kcal/mol) | reaction energy (kcal/mol) | kind |
|---|---|---|---|
| COC1C=C(O)C1.Cl | 68.3 ± 0.6 | 17.2 ± 0.6 | loss of hydrogen chloride |
| COC1CC=C1Cl.O | 74.5 ± 0.6 | 17.4 ± 0.6 | loss of water |
| CO[C@H]1C=C[C@H]1Cl.O | 78.8 ± 0.6 | 19.4 ± 0.6 | loss of water |
| CO[C@@H](C)[C@H](Cl)C=O | 79.4 ± 0.6 | -10.7 ± 0.6 |  |

---

# C/C=C/OC(COC)NO

| product | barrier (kcal/mol) | reaction energy (kcal/mol) | kind |
|---|---|---|---|
| CCC=O.COC/C=N/O | 37.8 ± 0.7 | -2.3 ± 0.7 |  |
| CCC=O.COC/C=N\O | 38.2 ± 0.7 | -2.6 ± 0.7 |  |

---

# CC1(C)C[C@H](S)B2O[C@H]2C1

| product | barrier (kcal/mol) | reaction energy (kcal/mol) | kind |
|---|---|---|---|
| CC1(C)CC2[SH+]C(C1)B2[O-] | 22.9 ± 0.8 | 5.8 ± 0.8 | [1,4] shift of a group |
| C=CC(C)(C)CC(S)B=O | 29.7 ± 0.7 | -27.6 ± 0.7 |  |
| CC1(C)C[CH-][O+]=BC(S)C1 | 69.0 ± 2.1 | 50.3 ± 2.1 | ring opening |
| CC1(C)CCSB2OC2C1 | 71.5 ± 0.8 | -20.1 ± 0.7 |  |
| CC1(C)CC(S)=[B-]2[OH+]C2C1 | 78.6 ± 0.7 | 55.7 ± 0.7 |  |

---

# CN(C)C(N)(N)C=S

| product | barrier (kcal/mol) | reaction energy (kcal/mol) | kind |
|---|---|---|---|
| C=NC.NC(N)=CS | 32.8 ± 0.6 | 9.8 ± 0.6 |  |
| CN(C)[C@]1(N)N[C@H]1S | 46.4 ± 0.6 | 13.3 ± 0.6 |  |
| CN(C)[C@]1(N)N[C@@H]1S | 48.9 ± 0.6 | 12.6 ± 0.6 |  |
| C[NH+](C)C(N)(N)[C-]=S | 53.7 ± 0.6 | 45.0 ± 0.6 | [1,3] hydrogen shift |

---

# C=C(SC)[C@H]1C[C@@H]2OC1=C2Cl

| product | barrier (kcal/mol) | reaction energy (kcal/mol) | kind |
|---|---|---|---|
| C=C(SC)C1CC=C(Cl)C1=O | 15.7 ± 0.8 | -105.0 ± 0.8 | ring opening |

---

# CC(C)C(F)(Cl)CBr

| product | barrier (kcal/mol) | reaction energy (kcal/mol) | kind |
|---|---|---|---|
| CC(C)/C(F)=C\Br.Cl | 56.4 ± 0.6 | 22.7 ± 0.6 | loss of hydrogen chloride |
| CC(C)=C(F)CBr.Cl | 58.8 ± 0.6 | 18.8 ± 0.6 | loss of hydrogen chloride |
| CC(C)C(Cl)(Br)CF | 60.4 ± 0.6 | 7.9 ± 0.6 |  |
| CC(C)=C(Cl)CBr.F | 64.9 ± 0.6 | 14.3 ± 0.6 | loss of hydrogen fluoride |
| CC(C)/C(Cl)=C\Br.F | 64.9 ± 0.6 | 17.2 ± 0.6 | loss of hydrogen fluoride |
| CC(C)CC(F)(Cl)Br | 82.5 ± 0.6 | 6.8 ± 0.6 |  |

---

# C=CC/C(N)=N\O

| product | barrier (kcal/mol) | reaction energy (kcal/mol) | kind |
|---|---|---|---|
| C[C@H]1C[C@@]1(N)N=O | 45.7 ± 0.5 | 21.4 ± 0.5 |  |
| C=CCC(=N)NO | 50.6 ± 0.5 | 5.9 ± 0.5 | [1,3] hydrogen shift |
| CC1CC(N)=NO1 | 52.7 ± 0.5 | -13.4 ± 0.5 |  |

---

# C=NP(C)CO.N=C/C(O)=C/O

| product | barrier (kcal/mol) | reaction energy (kcal/mol) | kind |
|---|---|---|---|
| C=NP(C)[C@H](O)[C@@H](O)/C(O)=C\N | 48.9 ± 0.8 | -15.7 ± 0.8 | addition |
| C=NP(CO)C[C@H](O)[C@@H](O)C=N | 90.9 ± 0.8 | -18.0 ± 0.8 | addition |

---

# C=CC/C(=N\O)C(C)=O

| product | barrier (kcal/mol) | reaction energy (kcal/mol) | kind |
|---|---|---|---|
| CC(=O)[C@]1(N=O)C[C@H]1C | 40.8 ± 0.6 | 18.5 ± 0.6 |  |
| CC(=O)C1=NOC(C)C1 | 50.0 ± 0.6 | -15.3 ± 0.6 |  |
| C=C1OCCC/C1=N\O | 66.4 ± 0.6 | 3.6 ± 0.7 |  |
| CC(=O)C1=NOCCC1 | 71.4 ± 0.6 | -10.3 ± 0.6 |  |
| C=CC.CC([O-])=C=[N+]=O | 77.8 ± 0.6 | 37.2 ± 0.6 | loss of propene |
| C=CCC1=[N+]([O-])C1(C)O | 82.9 ± 0.6 | 52.5 ± 0.6 |  |